CN(C)C1CO1 with 12 partners: lowest computed barriers found (gas phase, electronic energies; relative to separate molecules; products apart, ions in contact; closed-shell steps only; from a machine-learned potential)

- boron trifluoride → CC(O[B-](F)(F)F)=[N+](C)C (barrier 63 ± 2 kcal/mol, reaction energy -63 ± 1 kcal/mol)
- formaldehyde oxide → CN(C)[C]COCOO (barrier -2 ± 1 kcal/mol, reaction energy -32 ± 1 kcal/mol)
- hydrogen chloride → CN(C)C(O)CCl (barrier 36 ± 1 kcal/mol, reaction energy -31 ± 1 kcal/mol)
- dimethylborane → CB(C)OC(C)N(C)C (barrier 31 ± 1 kcal/mol, reaction energy -80 ± 1 kcal/mol)
- N,N-dimethylvinylamine → C=CN(C)CC(CO)N(C)C (barrier 45 ± 1 kcal/mol, reaction energy -31 ± 1 kcal/mol)
- methyl vinyl ether → CO[C@@H]1CC[C@@H](N(C)C)O1 (barrier 58 ± 1 kcal/mol, reaction energy -52 ± 1 kcal/mol)
- vinyl alcohol → C=CO.CO[C]N(C)C (barrier 35 ± 1 kcal/mol, reaction energy 9 ± 1 kcal/mol)
- ozone → C=[N+](C)C1CO1.[O-]OO (barrier 13 ± 2 kcal/mol, reaction energy 9 ± 2 kcal/mol)
- silane → C=CN(C)C.O[SiH3] (barrier 53 ± 1 kcal/mol, reaction energy -52 ± 1 kcal/mol)
- performic acid → C[N+](C)([O-])C1CO1.O=CO (barrier 10 ± 1 kcal/mol, reaction energy -15 ± 1 kcal/mol)
- dimethylamine → CN(C)CC(O)N(C)C (barrier 44 ± 1 kcal/mol, reaction energy -35 ± 1 kcal/mol)
- methanethiol → C=[O+]CN(C)C.C[S-] (barrier 75 ± 1 kcal/mol, reaction energy 51 ± 2 kcal/mol)